Computed reactions, easiest found (gas phase, electronic energies; products apart; closed-shell steps only; machine-learned potential)

Reactant: C#CCC(C=C)S/C=C\CC
Product: C#CC/C=C/CC(C=S)CC
Barrier: 106 ± 3 kJ/mol
Reaction energy: -5 ± 3 kJ/mol

Reactant: C#CCC(C=C)S/C=C\CC
Product: C#CCC1=CCC(CC)CS1
Barrier: 271 ± 3 kJ/mol
Reaction energy: -101 ± 3 kJ/mol

Reactant: C=CCS/C=C/OC(C)=O
Product: C=CCC(C=S)OC(C)=O
Barrier: 133 ± 3 kJ/mol
Reaction energy: -11 ± 3 kJ/mol

Reactant: C=CCS/C=C/OC(C)=O
Product: C=C=O.C=CCS/C=C/O
Barrier: 308 ± 3 kJ/mol
Reaction energy: 151 ± 3 kJ/mol

Reactant: C=CCC(=O)Oc1ccccc1
Product: O=C1C=CC[C@H]2C=CC=C[C@@H]2O1
Barrier: 276 ± 2 kJ/mol
Reaction energy: 77 ± 2 kJ/mol

Reactant: C=CCC(=O)Oc1ccccc1
Product: C=CC=C=O.Oc1ccccc1
Barrier: 291 ± 2 kJ/mol
Reaction energy: 128 ± 2 kJ/mol

Reactant: C=CCC(=O)Oc1ccccc1
Product: C=CC=C=O.O=C1C=CC=CC1
Barrier: 296 ± 2 kJ/mol
Reaction energy: 207 ± 2 kJ/mol

Reactant: C=CCC(=O)Oc1ccccc1
Product: C=C[C@H]1C(=O)OC2=CCC=C[C@H]21
Barrier: 425 ± 9 kJ/mol
Reaction energy: 68 ± 2 kJ/mol

Reactant: C=CCC(=O)Oc1ccccc1
Product: C#C.CC(=O)Oc1ccccc1
Barrier: 525 ± 2 kJ/mol
Reaction energy: 153 ± 2 kJ/mol